Calculated relative energies of isomers, kcal/mol (electronic energies, gas phase; best shapes found; ±0.6 kcal/mol)

CCC(C)(N)SC < CSCC(C)(C)N < CCC(C)(C)SN
0.0, 0.1, 3.7

---

CC1N=CC(F)(F)N1 < C/C=N/C(F)C(=N)F < C=C/N=C\C(N)(F)F < [C-]#[N+]C(C)NC(F)F
0.0, 14.4, 19.4, 20.6